Substituent effects on [R][SiH2]Cl with pyridine (addition), calculated (gas phase, no zero-point energy; relative to separate molecules; lowest routes found; ±0.7 kcal/mol)

R = amino: N[SiH2]Cl.c1ccncc1 → N[Si@@H](Cl)[C@@H]1C=CCN=C1

barrier relative to R = H, reaction energy (kcal/mol)
H: 0.0, 0.2
methoxymethyl: 1.1, -0.6
acetoxy: -0.1, -1.2
methyl: 0.3, -0.8
methylsulfinyl: -4.2, -1.6
amino: 0.3, -0.7
hydroxymethyl: -1.8, -0.6
(R = H: 41.0 kcal/mol)